Computed barriers for different R in [R]CC=C=O with ozone ([3+2] cycloaddition) (gas phase, electronic energies; relative to separate molecules; lowest routes found; from a machine-learned potential, ±0.4 kcal/mol)

R = tert-butyl: CC(C)(C)CC=C=O.O=[O+][O-] → CC(C)(C)CC1OOOC1=O

barrier, reaction energy (kcal/mol)
allyl: 4.5, -72.5
H: 4.7, -73.4
tert-butyl: 6.2, -71.1
methoxycarbonyl: 6.6, -71.7
bromo: 7.6, -69.2